Calculated reactions, lowest barriers found (gas phase, no zero-point energy; reactants and products apart; machine-learned potential)

{"reactant": "B[C@@]12C[C@@H]1C=C(O)O2", "reactions_kj_mol": [{"product": "C=C1[BH2-][O+]=C(O)C=C1", "barrier": 171, "reaction_energy": -168, "error": 3}, {"product": "BC(=C)/C=C\\C(=O)O", "barrier": 171, "reaction_energy": -83, "error": 3}, {"product": "B=C1OC(O)=CC1C", "barrier": 183, "reaction_energy": 92, "error": 2}, {"product": "B[C@@]12C[C@@H]1CC(=O)O2", "barrier": 229, "reaction_energy": -97, "error": 2, "type": "[1,3] hydrogen shift"}, {"product": "B[C@]1(O)C[C@@H]1C=C=O", "barrier": 230, "reaction_energy": 36, "error": 2}, {"product": "B[C@@]1(O)C[C@@H]1C=C=O", "barrier": 232, "reaction_energy": 36, "error": 2}, {"product": "B=C1CCC=C(O)O1", "barrier": 301, "reaction_energy": 82, "error": 2}]}

* * *

{"reactant": "B1COCCN1.S=COC1CO1", "reactions_kj_mol": [{"product": "S=COCCOB1COCCN1", "barrier": 187, "reaction_energy": -281, "error": 4}, {"product": "OCC(OC=S)N1BCOCC1", "barrier": 212, "reaction_energy": -118, "error": 4}, {"product": "CC(OC=S)OB1COCCN1", "barrier": 242, "reaction_energy": -321, "error": 4}, {"product": "C1CO1.S=COB1COCCN1", "barrier": 292, "reaction_energy": -148, "error": 4}]}

* * *

{"reactant": "N#C[C@@H](Cl)[C@](S)(CN)[C@H](N)F", "reactions_kj_mol": [{"product": "F.N#C[C@@H](Cl)[C@@](S)(C=N)CN", "barrier": 187, "reaction_energy": 74, "error": 3, "type": "loss of hydrogen fluoride"}, {"product": "N=C=CCl.NCC(=S)C(N)F", "barrier": 247, "reaction_energy": 211, "error": 3}, {"product": "N=C1NC[C@](S)([C@H](N)F)[C@@H]1Cl", "barrier": 279, "reaction_energy": -40, "error": 3}, {"product": "N=C1S[C@@](CN)([C@H](N)F)[C@@H]1Cl", "barrier": 284, "reaction_energy": 4, "error": 3}]}

* * *

{"reactant": "C#C[C@@H]1C[C@@H]1N.OB1CC=CO1", "reactions_kj_mol": [{"product": "N[C@H]1CC1=C=C[C@@H]1CCB(O)O1", "barrier": 163, "reaction_energy": -64, "error": 4, "type": "addition"}]}

* * *

{"reactant": "C[C@H]([C@H](C)N)[C@@H](S)Cl", "reactions_kj_mol": [{"product": "C[C@H](N)[C@@H](C)C=S.Cl", "barrier": 148, "reaction_energy": 62, "error": 2, "type": "loss of hydrogen chloride"}, {"product": "C/C=C(/C)C(S)Cl.N", "barrier": 278, "reaction_energy": 60, "error": 2, "type": "loss of ammonia"}, {"product": "C=C[C@@H](C)[C@@H](S)Cl.N", "barrier": 298, "reaction_energy": 70, "error": 2, "type": "loss of ammonia"}, {"product": "C/C(=C\\Cl)C(C)N.S", "barrier": 300, "reaction_energy": 72, "error": 9, "type": "loss of hydrogen sulfide"}, {"product": "CCC(C)N.S=CCl", "barrier": 360, "reaction_energy": 92, "error": 2}]}

* * *

{"reactant": "CC1PSN1C.N=C1COCO1", "reactions_kj_mol": [{"product": "C[C@@H]1N(C)SP1N[C@H]1COCO1", "barrier": 185, "reaction_energy": -103, "error": 4, "type": "addition"}]}

* * *

{"reactant": "C[C@@H]1[C@@H](Cl)CS[C@]1(C)O", "reactions_kj_mol": [{"product": "CC(=O)[C@H](C)[C@@H](Cl)CS", "barrier": 184, "reaction_energy": 34, "error": 3}, {"product": "CCC(Cl)CSC(C)=O", "barrier": 370, "reaction_energy": 2, "error": 3}]}

* * *

{"reactant": "C=CC([SiH3])N=C", "reactions_kj_mol": [{"product": "C#N.C/C=C/[SiH3]", "barrier": 177, "reaction_energy": -12, "error": 2, "type": "loss of hydrogen cyanide"}, {"product": "C=N[C@@H]1[SiH2][C@@H]1C", "barrier": 219, "reaction_energy": 33, "error": 2}, {"product": "C=NC1([SiH3])CC1", "barrier": 260, "reaction_energy": 15, "error": 2}, {"product": "C=C[C-]([SiH3])[NH+]=C", "barrier": 262, "reaction_energy": 73, "error": 2, "type": "[1,2] hydrogen shift"}, {"product": "[SiH3]C1=NCCC1", "barrier": 264, "reaction_energy": -99, "error": 2}, {"product": "C#C.C/N=C/[SiH3]", "barrier": 291, "reaction_energy": 163, "error": 2, "type": "loss of acetylene"}, {"product": "C=N/C([SiH3])=C/C", "barrier": 305, "reaction_energy": -19, "error": 2, "type": "[1,3] hydrogen shift"}]}